Calculated reactions, lowest barriers found (gas phase, no zero-point energy; reactants and products apart; closed-shell steps only)

From CCCC(C)C1CC1

| product | barrier (kcal/mol) | reaction energy (kcal/mol) | kind |
|---|---|---|---|
| C/C=C/C(C)CCC | 71.3 ± 2.0 | -7.9 ± 0.3 |  |
| C=CCC(C)CCC | 72.6 ± 2.0 | -5.0 ± 0.3 |  |
| C.C=CC(C)C1CC1 | 97.3 ± 2.0 | +20.8 ± 0.3 | loss of methane |

From CN(C)[C@]12CO[C@@]1(N)C2

| product | barrier (kcal/mol) | reaction energy (kcal/mol) | kind |
|---|---|---|---|
| C=C(CC(N)=O)N(C)C | 26.8 ± 0.6 | -53.6 ± 0.6 |  |
| C=C(N)C1(N(C)C)CO1 | 43.2 ± 0.6 | -13.9 ± 0.6 |  |
| CN(C)C1(CO)C=C1N | 52.1 ± 0.6 | +9.2 ± 0.6 |  |
| CN(C)C1(CO)CC1=N | 68.1 ± 0.6 | +0.1 ± 0.6 |  |

From C1ONSOO1

| product | barrier (kcal/mol) | reaction energy (kcal/mol) | kind |
|---|---|---|---|
| O=CON[SH]=O | 10.1 ± 0.4 | -60.5 ± 0.4 |  |
| O=[S+]NOC[O-] | 16.1 ± 0.4 | -4.2 ± 2.1 | ring opening |

From C=C=C(OC)C(C)(C)C#N

| product | barrier (kcal/mol) | reaction energy (kcal/mol) | kind |
|---|---|---|---|
| C=O.CC#CC(C)(C)C#N | 51.8 ± 0.7 | +10.9 ± 0.7 | loss of formaldehyde |
| COC#CCN=C=C(C)C | 55.7 ± 0.7 | +41.9 ± 0.7 | [3,3] sigmatropic shift |
| C=C(C)C#N.CC#COC | 62.2 ± 0.7 | +31.5 ± 0.7 |  |
| C=C(C)C(=O)C(C)(C)C#N | 67.5 ± 0.7 | -35.9 ± 0.7 | [1,3] shift of a group |
| COC1=CCCC1(C)C#N | 100.4 ± 0.7 | -32.1 ± 0.7 |  |

From C=C1ONSCC1(F)CBr

| product | barrier (kcal/mol) | reaction energy (kcal/mol) | kind |
|---|---|---|---|
| C=C1ONSCC1(Br)CF | 60.9 ± 0.7 | +4.4 ± 0.7 |  |
| C=C1ONSC=C1CBr.F | 65.7 ± 0.7 | +6.4 ± 0.7 | loss of hydrogen fluoride |
| C=C1ONSC/C1=C/Br.F | 70.8 ± 0.7 | +15.8 ± 0.7 | loss of hydrogen fluoride |

From C=C1O[C@H](C)N[Si@H]1C=O

| product | barrier (kcal/mol) | reaction energy (kcal/mol) | kind |
|---|---|---|---|
| C=CN[SiH](C=O)C(=C)O | 47.1 ± 0.6 | +5.8 ± 0.6 |  |
| C=C1OC(C)N/[Si]1=C/O | 56.6 ± 0.6 | +27.1 ± 0.6 | [1,3] hydrogen shift |
| C=COC(=C)[SiH](N)C=O | 74.8 ± 0.6 | +11.2 ± 0.6 |  |
| C=COC(C)/N=[SiH]\C=O | 82.9 ± 0.6 | +37.2 ± 0.6 |  |
| C.C=C1OC=N[SiH]1C=O | 90.1 ± 2.1 | +11.5 ± 0.6 | loss of methane |

From C=CC1(F)C(=C)/C1=C/Cl

| product | barrier (kcal/mol) | reaction energy (kcal/mol) | kind |
|---|---|---|---|
| C=C=C1C(F)=CCC1Cl | 53.9 ± 0.7 | -37.1 ± 0.6 | [3,3] sigmatropic shift |

From CCn1[nH]nnc1=O.OC1=CN=NC1

| product | barrier (kcal/mol) | reaction energy (kcal/mol) | kind |
|---|---|---|---|
| CCn1nn[nH]c1=O.Oc1cn[nH]c1 | 3.8 ± 1.0 | -45.3 ± 1.0 |  |
| CCn1nnnc1O.O=C1CN=NC1 | 20.4 ± 1.0 | -19.0 ± 1.0 |  |
| CCN1NN=NC1(O)OC1=CN=NC1 | 26.9 ± 1.0 | +7.4 ± 1.0 | addition |
| CCN1NN2N3CC(O)(C=N3)N2C1=O | 27.3 ± 1.0 | +17.8 ± 1.0 | [4+2] cycloaddition |
| O=c1nn[nH]n1CCC1(O)C=NNC1 | 49.4 ± 1.0 | -25.6 ± 1.0 | addition |
| O=c1nn[nH]n1CCN1CC(O)C=N1 | 62.2 ± 1.0 | -17.2 ± 1.0 | addition |